Loss of hydrogen fluoride, calculated barrier and reaction energy (gas phase, electronic energies; products apart, ions in contact; closed-shell steps only)

barrier, reaction energy in kcal/mol
C=NCC(F)(/N=C\C)NC → C=NCC(/N=C\C)=N/C.F: 30.9 ± 0.7, 6.7 ± 0.7
CCCO/N=C(\F)S → CCCON=C=S.F: 47.2 ± 0.6, 8.5 ± 0.6
COC[NH2+]CF → C=[NH+]COC.F: 48.3 ± 0.4, -0.8 ± 0.4
CC[C@@](C)(F)[C@@H](C)CF → CC/C(C)=C(\C)CF.F: 61.5 ± 0.6, 17.5 ± 0.6
C=N[C@@]1(F)COC[C@H]1C → C=NC1=C(C)COC1.F: 64.5 ± 0.6, 15.6 ± 0.7
NCC(CC(F)F)B(O)O → F.NCC(/C=C\F)B(O)O: 66.5 ± 0.7, 23.3 ± 0.7
NCC(Cl)CC(F)F → F.NCC(Cl)/C=C/F: 68.9 ± 0.6, 23.4 ± 0.6
NCC(O)CF → CC(=O)CN.F: 69.3 ± 0.4, -2.4 ± 0.4
C=N[C@@]1(F)COC[C@H]1C → C=NC1=COCC1C.F: 70.9 ± 0.6, 15.1 ± 0.7
NCC(CCO)C(F)F → F.NC/C(=C\F)CCO: 73.2 ± 0.7, 23.8 ± 0.6
FC/C=C\c1cccs1 → C=C=Cc1cccs1.F: 74.3 ± 0.7, 21.5 ± 0.6
NCC(CS)OC(F)(F)F → F.FC1(F)NCC(CS)O1: 74.5 ± 0.7, 2.1 ± 0.7
C=CC(F)F → C=C=CF.F: 81.7 ± 0.4, 35.5 ± 0.3
NCCCCF → CCCC=N.F: 84.9 ± 0.5, 5.7 ± 0.4
FC(F)(F)/C=C/c1ccccc1 → F.FC(F)=C=Cc1ccccc1: 85.1 ± 0.8, 46.8 ± 0.8